Computed reactions and their energies (gas phase, electronic energies; products apart; ±0.5 kcal/mol)

**O=CC(S)/C=C\O**
* O=C/C=C/C=O.S, ΔE = 9.5 kcal/mol
* O=C/C=C\C=O.S, ΔE = 12.7 kcal/mol

* * *

**CC1(F)OCN1O**
* C=NO.CC(=O)F, ΔE = -13.0 kcal/mol
* C/C(F)=N/O.C=O, ΔE = 6.9 kcal/mol
* C/C(F)=N\O.C=O, ΔE = 7.8 kcal/mol
* CC1(F)ON1CO, ΔE = 0.7 kcal/mol
* C=C(F)N(O)CO, ΔE = 3.2 kcal/mol